Isomers by computed energy, kcal/mol (gas phase, electronic energies; best shapes found; ±0.6 kcal/mol)

C=CC(C)CCC(C)=O  0
C=C[C@@]1(C)CC[C@@H](C)O1  1
C=C/C(C)=C\CC(C)O  10
C=CC(=C)CCC(C)O  12
C=C=C(C)CCC(C)O  24

N#CN1C=C(CF)CC1S  0
N#C/N=C/C(CF)CC=S  9
N#CN/C=C(/CF)CC=S  10
N#C/N=C/C(=C\CS)CF  10
N=C=N/C=C(/CF)CC=S  15

CN/C(N)=C(/C)C(C)=O  0
C/N=C(N)/C(C)=C(/C)O  2
C=C(O)/C(C)=C(/N)NC  22

C=C1BC(CC)OC1  0
BC(CC)OC=C=C  40
[BH3-]C(C)/C=[O+]/C=C=C  56